Easiest reactions found, calculated (gas phase, no zero-point energy; relative to separate molecules; products apart, ions in contact; closed-shell steps only)

Start: COC/C=C/N(C)OC
* C/N=C\CCOC.C=O, Ea = 37.7 ± 0.7 kcal/mol   ΔE -20.3 ± 0.6 kcal/mol
* C=N/C=C/COC.CO, Ea = 61.2 ± 0.6 kcal/mol   ΔE -16.3 ± 0.6 kcal/mol


Start: N[C@H]1C[C@]12C=NN(CF)CC2
* CC(N)C1=C=NN(CF)CC1, Ea = 73.1 ± 2.2 kcal/mol   ΔE +35.6 ± 0.8 kcal/mol
* [NH3+][C@H]1[CH-][C@]12C=NN(CF)CC2, Ea = 74.3 ± 0.8 kcal/mol   ΔE +68.4 ± 0.8 kcal/mol
* N=C[C@@]1(CC/N=C/F)C[C@@H]1N, Ea = 80.0 ± 0.8 kcal/mol   ΔE -2.9 ± 0.8 kcal/mol
* CC1(C=N)C=NN(CF)CC1, Ea = 87.7 ± 0.8 kcal/mol   ΔE -9.0 ± 0.8 kcal/mol


Start: CCC#CNN.O=NC=C(S)S
* CCC=C=[NH+]N.O=N/C=C(\[S-])S, Ea = 5.4 ± 0.9 kcal/mol   ΔE -2.3 ± 0.8 kcal/mol
* CCC1=[C-][NH+](N)C(S)(S)C1N=O, Ea = 24.8 ± 0.8 kcal/mol   ΔE +3.2 ± 0.8 kcal/mol


Start: COC(N)(CCS)SC
* COC(=N)CCS.CS, Ea = 38.6 ± 0.6 kcal/mol   ΔE +6.7 ± 0.6 kcal/mol
* CO.CSC(=N)CCS, Ea = 50.5 ± 0.6 kcal/mol   ΔE +11.2 ± 0.7 kcal/mol
* CO.CS/C(N)=C/CS, Ea = 60.2 ± 0.6 kcal/mol   ΔE +16.4 ± 0.6 kcal/mol
* CSC.NC(=O)CCS, Ea = 74.9 ± 0.6 kcal/mol   ΔE -15.2 ± 0.6 kcal/mol
* COC(N)(CS)CSC, Ea = 82.0 ± 0.6 kcal/mol   ΔE +0.7 ± 0.6 kcal/mol


Start: CC1=NNCC(C)C1
* CC(=N)CC(C)C=N, Ea = 64.2 ± 2.1 kcal/mol   ΔE -3.1 ± 0.6 kcal/mol
* C=C(C)N=N.C=CC, Ea = 65.5 ± 0.6 kcal/mol   ΔE +49.2 ± 0.6 kcal/mol
* C=C1CC(C)CNN1, Ea = 71.9 ± 0.6 kcal/mol   ΔE +15.2 ± 0.6 kcal/mol


Start: CC1(CO)COCS1
* CC1(S)COCOC1, Ea = 59.1 ± 0.6 kcal/mol   ΔE +6.7 ± 0.6 kcal/mol
* C/C(=C/O)COCS, Ea = 69.3 ± 0.6 kcal/mol   ΔE +15.3 ± 0.6 kcal/mol
* C/C(=C/OCS)CO, Ea = 80.1 ± 2.1 kcal/mol   ΔE +20.7 ± 0.6 kcal/mol
* C=O.CC1COCS1, Ea = 93.9 ± 0.6 kcal/mol   ΔE +22.5 ± 0.6 kcal/mol
* CCC1(O)COCS1, Ea = 103.7 ± 0.6 kcal/mol   ΔE -2.6 ± 0.6 kcal/mol


Start: C=C=C(F)C(=C)OC(=C)C
* C=C(C)OC1=C(F)C(=C)C1, Ea = 34.8 ± 0.7 kcal/mol   ΔE -7.7 ± 0.7 kcal/mol
* C#C/C(F)=C(\C)OC(=C)C, Ea = 50.1 ± 0.7 kcal/mol   ΔE -1.0 ± 0.7 kcal/mol
* C=C=C.C=C=C(F)C(C)=O, Ea = 61.8 ± 0.8 kcal/mol   ΔE +20.2 ± 0.7 kcal/mol
* C#CC(F)=C=C.CC(C)=O, Ea = 62.1 ± 0.7 kcal/mol   ΔE +21.1 ± 0.7 kcal/mol


Start: CC1CC(=O)OC(=S)N1C#N
* C=CCC(=O)O/C(S)=N/C#N, Ea = 54.3 ± 0.8 kcal/mol   ΔE +18.0 ± 0.8 kcal/mol
* C=CCC(=O)OC(=S)N=C=N, Ea = 55.4 ± 0.8 kcal/mol   ΔE +22.9 ± 0.8 kcal/mol
* CC(C=C=O)N(C#N)C(=O)S, Ea = 56.6 ± 0.8 kcal/mol   ΔE +14.4 ± 0.8 kcal/mol
* CC1CC(=O)N=C=N1.O=C=S, Ea = 57.0 ± 0.8 kcal/mol   ΔE +18.3 ± 0.8 kcal/mol
* C=CCC(=O)OC(=S)NC#N, Ea = 70.4 ± 0.8 kcal/mol   ΔE +15.2 ± 0.8 kcal/mol
* C/C=C/C(=O)OC(=S)N=C=N, Ea = 71.5 ± 0.8 kcal/mol   ΔE +18.2 ± 0.8 kcal/mol
* CC1C=C(O)OC(=S)N1C#N, Ea = 73.0 ± 0.8 kcal/mol   ΔE +17.0 ± 0.8 kcal/mol
* C=CN(C#N)C(=S)OC(=C)O, Ea = 76.2 ± 0.8 kcal/mol   ΔE +38.6 ± 0.8 kcal/mol
* C/C(CC(=O)OC=S)=N\C#N, Ea = 77.8 ± 0.8 kcal/mol   ΔE +13.0 ± 0.8 kcal/mol


Start: C=C(N)OC=N.CC(C#N)N=S
* CC(N=S)C(=N)CC(=N)OC=N, Ea = 32.5 ± 2.2 kcal/mol   ΔE -18.8 ± 2.2 kcal/mol
* CC(N=S)/C(C=N)=N/CC(N)=O, Ea = 59.8 ± 2.2 kcal/mol   ΔE -27.5 ± 2.2 kcal/mol


Start: C#CC(C)(CC)/C(C)=C/S
* C=C1[C@](C)(C=S)[C@@]1(C)CC, Ea = 40.7 ± 0.7 kcal/mol   ΔE +1.7 ± 0.7 kcal/mol
* C#C[C@](C)(CC)[C@@H](C)C=S, Ea = 64.3 ± 0.7 kcal/mol   ΔE +1.2 ± 0.7 kcal/mol
* C#C.C/C=C(C)/C(C)=C/S, Ea = 96.2 ± 0.7 kcal/mol   ΔE +25.0 ± 0.7 kcal/mol


Start: C/C=C1\BCOCC1
* C/C=C1\[BH2-]C[O+]=CC1, Ea = 48.6 ± 0.6 kcal/mol   ΔE +37.5 ± 0.6 kcal/mol
* C=[O+][BH-]1CC/C1=C/C, Ea = 68.7 ± 0.6 kcal/mol   ΔE +27.1 ± 0.6 kcal/mol
* C=C/C(BCO)=C/C, Ea = 72.2 ± 0.6 kcal/mol   ΔE +11.3 ± 0.6 kcal/mol
* C/C=C(\BC=O)CC, Ea = 72.8 ± 0.6 kcal/mol   ΔE +5.9 ± 0.6 kcal/mol


Start: C[C@H]1NSSC[C@@H]1Cl
* C[C@H]1NSS[C@@H]1CCl, Ea = 48.6 ± 0.6 kcal/mol   ΔE +4.5 ± 0.6 kcal/mol
* CC(=N)C(Cl)C[SH]=S, Ea = 57.5 ± 0.6 kcal/mol   ΔE +24.9 ± 0.6 kcal/mol
* CC1=CCSSN1.Cl, Ea = 60.5 ± 0.6 kcal/mol   ΔE +15.9 ± 0.6 kcal/mol
* C[C@@H]1CSSN[C@H]1Cl, Ea = 72.0 ± 0.6 kcal/mol   ΔE +1.4 ± 0.6 kcal/mol
* CC1[NH2+]SSC[C-]1Cl, Ea = 76.5 ± 0.6 kcal/mol   ΔE +73.7 ± 0.6 kcal/mol